Substituent effects on [R]CCO[N+](=O)[O-], calculated (gas phase, electronic energies; products apart; closed-shell steps only; lowest routes found; ±0.6 kcal/mol)

R = fluoromethyl: O=[N+]([O-])OCCCF → C=CCF.O=[N+]([O-])O

R,barrier / kcal/mol,reaction energy / kcal/mol
dihydroxyboryl,44.2,15.2
silyl,46.1,18.0
formyl,47.0,14.2
tert-butyl,47.9,17.0
4-fluorophenyl,48.5,15.2
dimethylamino,49.1,10.7
ethyl,49.9,17.7
fluoromethyl,50.6,18.6
difluoromethyl,51.6,18.7